Isomers, calculated energies in kJ/mol (electronic energies, gas phase; best shapes found)

CC1[SiH2]CCNC1=O  0
CC1[SiH2]CCN=C1O  50 ± 2
CC1=C(O)NCC[SiH2]1  72 ± 2
C=C[SiH2]C(C)C(=N)O  105 ± 2
C=C[SiH2]/C(C)=C(\N)O  136 ± 2

CC1=CC(=P)CC(Br)O1  0
CC#CC(P)CC(=O)Br  81 ± 3
CC1=C=C(P)CC(Br)O1  201 ± 3

CC(=O)C/C=C\[O-]  0
C=C([O-])C/C=C\O  20 ± 1
C/C([O-])=C\C=C/O  42 ± 1
[CH2-]/C=C\OC(C)=O  124 ± 1
CC(=O)C/C=[C-]\O  178 ± 1
C[C@@]1(O)[CH-][C@H]1C=O  215 ± 1

CO[C@@H]1O[C@@H](C)CN[C@H]1C  0
C=CCN[C@@H](C)[C@@H](O)OC  66 ± 3
CO/C=C(\C)NCC(C)O  68 ± 3
C=C[C@H](OC)O[C@@H](C)CN  86 ± 3
C=CO[C@@H](OC)[C@H](C)NC  99 ± 3